Lowest calculated barriers found (gas phase, electronic energies; reactants and products apart; machine-learned potential)

Reactant: CC1(C)CC(=O)P1
Product: C=C(C)C.O=C=P
Reaction energy: +16 ± 1 kcal/mol
Barrier: 42 ± 1 kcal/mol

Reactant: CC1(C)CC(=O)P1
Product: C=C=O.CC(C)=P
Reaction energy: +29 ± 1 kcal/mol
Barrier: 48 ± 1 kcal/mol

Reactant: CC1(C)CC(=O)P1
Product: CC1(C)CC(O)=P1
Reaction energy: +5 ± 1 kcal/mol
Barrier: 62 ± 1 kcal/mol

Reactant: CC1(C)CC(=O)P1
Product: CC1(C)C=C(O)P1
Reaction energy: +12 ± 1 kcal/mol
Barrier: 77 ± 1 kcal/mol

Reactant: CC1(C)CC(=O)P1
Product: C.CC1=PC(=O)C1
Reaction energy: +15 ± 1 kcal/mol
Barrier: 90 ± 2 kcal/mol

Reactant: C=CC(C)(Cl)CCO
Product: C=CC(=C)CCO.Cl
Reaction energy: +16 ± 1 kcal/mol
Barrier: 48 ± 1 kcal/mol

Reactant: C=CC(C)(Cl)CCO
Product: C[C@@H]1OCC[C@@]1(C)Cl
Reaction energy: -13 ± 1 kcal/mol
Barrier: 55 ± 1 kcal/mol

Reactant: C=CC(C)(Cl)CCO
Product: C[C@@H]1OCC[C@]1(C)Cl
Reaction energy: -13 ± 1 kcal/mol
Barrier: 56 ± 1 kcal/mol

Reactant: C=CC(C)(Cl)CCO
Product: C=C=C(C)CCO.Cl
Reaction energy: +29 ± 1 kcal/mol
Barrier: 60 ± 1 kcal/mol

Reactant: C=CC(C)(Cl)CCO
Product: CC1(Cl)CCOCC1
Reaction energy: -16 ± 1 kcal/mol
Barrier: 63 ± 1 kcal/mol

Reactant: C=CC(C)(Cl)CCO
Product: C=CC(C)(Cl)C=C.O
Reaction energy: +14 ± 1 kcal/mol
Barrier: 71 ± 1 kcal/mol

Reactant: C=CC(C)(Cl)CCO
Product: C=CC(C)(C)Cl.C=O
Reaction energy: +18 ± 1 kcal/mol
Barrier: 95 ± 1 kcal/mol

Reactant: CC(O)/C=N/O.CNC(O)[SiH3]
Product: C[C@@H](O)[C@@H](NO)N(C)[C@@H](O)[SiH3]
Reaction energy: -8 ± 1 kcal/mol
Barrier: 47 ± 1 kcal/mol

Reactant: CC(O)/C=N/O.CNC(O)[SiH3]
Product: CCO.CN(/C=N/O)C(O)[SiH3]
Reaction energy: -1 ± 1 kcal/mol
Barrier: 84 ± 1 kcal/mol

Reactant: C=NSC#CC(C)F
Product: C#N.CC(F)C=C=S
Reaction energy: -15 ± 1 kcal/mol
Barrier: 28 ± 1 kcal/mol

Reactant: C=NSC#CC(C)F
Product: C=CC#CSN=C.F
Reaction energy: +15 ± 1 kcal/mol
Barrier: 62 ± 1 kcal/mol